Computed barriers for different R in [R]COCOC with methoxide (hydrogen transfer between molecules) (gas phase, electronic energies; relative to the pair in contact; products in contact; lowest routes found; machine-learned potential)

R = nitro: COCOC[N+](=O)[O-].C[O-] → CO.COCOC=[N+]([O-])[O-]

| R | barrier (kcal/mol) | reaction energy (kcal/mol) |
|---|---|---|
| nitro | 0.9 ± 0.7 | -14.3 ± 0.7 |
| formyl | 2.3 ± 0.4 | -10.3 ± 0.4 |
| dimethylphosphino | 11.9 ± 0.7 | 8.8 ± 0.7 |
| methylsulfonyl | 12.0 ± 0.8 | 2.8 ± 0.8 |
| 2-thienyl | 14.6 ± 0.8 | 9.8 ± 0.8 |